Isomers, calculated energies in kcal/mol (gas phase, electronic energies; best shapes found; machine-learned potential, ±0.6 kcal/mol)

O=C1OCSC1O < OC1=C(O)SCO1 < O=C=C(O)SCO < C=[S+]/C(O)=C(\[O-])O
0, 27, 32, 33

N#CCCC(=S)C#N < N#CC/C=C(\S)C#N < N#CC1CC(=S)C1=N < N#CC(=S)CC=C=N < C=C=NSC(=C)C#N
0, 1, 17, 25, 35